Computed reactant, transition state and product (gas phase, electronic energies; machine-learned potential, ±2 kJ/mol)

C1=NC[C@H]2OC[C@H]2C1 → OCC1C=CN=CC1

17
reactant, positions in Å
C -1.3 1.1 0.3
N -1.2 0.4 1.3
C 0.1 -0.2 1.7
C 0.8 -0.8 0.5
O 0.1 -1.9 -0.1
C -0.0 -1.2 -1.3
C 0.7 0.0 -0.8
C -0.1 1.3 -0.7
H -2.2 1.6 0.0
H 0.7 0.6 2.1
H -0.1 -0.9 2.4
H 1.8 -1.1 0.8
H 0.5 -1.8 -2.1
H -1.1 -1.0 -1.6
H 1.7 0.2 -1.3
H -0.5 1.6 -1.7
H 0.5 2.1 -0.3

17
transition state, 261 kJ/mol above the reactant
C -1.2 1.4 0.3
N -1.1 0.8 1.4
C 0.1 -0.1 1.6
C 1.0 -0.4 0.6
O 0.3 -2.0 0.1
C -0.0 -1.3 -1.1
C 0.7 0.0 -0.8
C -0.2 1.3 -0.8
H -2.0 2.0 0.2
H 0.3 -0.2 2.7
H -0.2 -1.3 1.1
H 2.0 -0.7 0.9
H 0.4 -1.8 -1.9
H -1.1 -1.2 -1.2
H 1.6 0.1 -1.4
H -0.7 1.4 -1.8
H 0.5 2.2 -0.7

17
product, -44 kJ/mol relative to the reactant
C -1.1 1.5 0.2
N -1.0 1.2 1.4
C 0.2 0.5 1.8
C 1.0 -0.1 0.9
O 0.4 -2.5 -0.6
C -0.2 -1.3 -0.9
C 0.6 -0.1 -0.5
C -0.1 1.2 -0.9
H -2.0 2.0 -0.1
H 0.4 0.5 2.8
H 0.4 -2.6 0.3
H 1.8 -0.7 1.3
H -0.4 -1.3 -2.0
H -1.2 -1.2 -0.4
H 1.6 -0.2 -1.1
H -0.5 1.2 -1.9
H 0.7 2.0 -0.9

Bond lengths, start to saddle to product (Å; atoms in order): C3–H11 1.09, 1.37, 3.50; C4–O5 1.44, 1.87, 2.93; O5–H11 2.69, 1.32, 0.96